Easiest reactions found, calculated (gas phase, no zero-point energy; products apart; closed-shell steps only)

product, barrier, reaction energy (eV)

CCN(NC)C(C)(C)CC
C/C=N/C(C)(C)CC.CN	3.02 ± 0.03	-0.47 ± 0.03  (loss of methylamine)
CC=C(C)C.CCNNC	3.32 ± 0.03	0.73 ± 0.03

O=CC#COC(=S)N1N=CO1
O=CC#COC(=S)/N=N/C=O	0.68 ± 0.09	-1.60 ± 0.03  (ring opening)

C[C@@H]1N[C@H](C)[C@@H]1F
C/C=C\F.CC=N	3.11 ± 0.02	0.55 ± 0.02  (retro-[2+2] cycloaddition)
CCC(F)C(C)=N	3.13 ± 0.09	-0.70 ± 0.02

C=C[C@@H](C)[C@H](C)C(N)=O
C=C[C@@H](C)[C@H](C)C(=N)O	1.97 ± 0.03	0.51 ± 0.03  ([1,3] hydrogen shift)
C/C=C\CO/C(N)=C\C	2.50 ± 0.03	1.49 ± 0.03  ([3,3] sigmatropic shift)
C[C@H]1[C@H](C)C(=N)O[C@@H]1C	2.62 ± 0.03	-0.13 ± 0.03
C/C=C(\N)O.C=CC=C	2.76 ± 0.03	1.96 ± 0.03  (loss of butadiene)
C=CC(C)/C(C)=C(\N)O	2.97 ± 0.03	1.05 ± 0.03  ([1,3] hydrogen shift)
C[C@@H]1[C@H](C)NC(=O)[C@H]1C	3.09 ± 0.03	-0.75 ± 0.03
C[C@@H]1CCNC(=O)[C@H]1C	3.47 ± 0.03	-0.66 ± 0.03
C=CC(C)CC.N=C=O	3.73 ± 0.03	0.71 ± 0.03  (loss of isocyanic acid)

CC1(C)C[C@@H](S)[C@](C)(N)O1
CC(=N)C(S)CC(C)(C)O	2.32 ± 0.03	0.34 ± 0.03
CC1=C(S)CC(C)(C)O1.N	2.71 ± 0.03	0.51 ± 0.03  (loss of ammonia)
CC1(C)C=CC(C)(N)O1.S	3.08 ± 0.03	0.75 ± 0.03  (loss of hydrogen sulfide)
C=C1OC(C)(C)CC1S.N	3.25 ± 0.03	0.73 ± 0.03  (loss of ammonia)
CC(C)(C)OC(C)(N)C=S	3.38 ± 0.03	0.92 ± 0.03
CC(=N)OC(C)(C)CCS	4.05 ± 0.03	0.29 ± 0.03

CC(C)(F)C1CO1
C=C(C)C1CO1.F	2.54 ± 0.02	0.73 ± 0.02  (loss of hydrogen fluoride)
CC(=O)C(C)(C)F	2.64 ± 0.09	-1.23 ± 0.02
CC(C)(F)CC=O	2.65 ± 0.09	-0.99 ± 0.02
CC1(C)OCC1F	2.86 ± 0.02	-0.11 ± 0.02
CC(C)=C1CO1.F	3.07 ± 0.02	1.00 ± 0.02  (loss of hydrogen fluoride)
CC(C)=COCF	3.35 ± 0.02	-0.26 ± 0.02
C/C=C(/C)F.C=O	3.65 ± 0.02	0.40 ± 0.02  (loss of formaldehyde)

CC(=O)C1CC(=C=S)N1C
C/N=C(\C#[S+])C/C=C(/C)[O-]	1.55 ± 0.09	1.28 ± 0.09  (ring opening)
C=NC(=C=S)C/C=C(\C)O	2.28 ± 0.03	-0.07 ± 0.03
C=C(O)C1CC(=C=S)N1C	2.99 ± 0.03	0.32 ± 0.03  ([1,3] hydrogen shift)
C/C(O)=C1/CC(=C=S)N1C	3.01 ± 0.03	0.56 ± 0.03  ([1,3] hydrogen shift)
CC(=O)C1C=C(C=S)N1C	4.10 ± 0.03	-0.11 ± 0.03  ([1,3] hydrogen shift)

CC[C@@](C=O)(C(F)=S)[C@@H](O)F
CC/C(=C\O)C(F)=S.O=CF	1.29 ± 0.03	0.28 ± 0.03
CCC(C=O)(C=O)C(F)=S.F	2.21 ± 0.03	0.61 ± 0.03  (loss of hydrogen fluoride)
C=C.O=C/C(=C(\F)S)C(O)F	2.40 ± 0.03	1.36 ± 0.03  (loss of ethylene)
CC[C@@](C#[O+])([C@H](F)[S-])[C@@H](O)F	2.81 ± 0.03	1.59 ± 0.03  ([1,3] hydrogen shift)
C/C=C(/C(F)=S)C(O)F.C=O	2.82 ± 0.03	1.25 ± 0.03  (loss of formaldehyde)
CC/C(C=O)=C(\O)F.FC=S	3.19 ± 0.03	1.00 ± 0.03